Calculated barriers (gas phase, no zero-point energy; relative to separate molecules; closed-shell steps only; machine-learned potential)

Reactions of C=CCP(C=C)NC

| product | barrier (kcal/mol) |
|---|---|
| C=CCC/C=P/NC | 27.1 ± 0.6 |
| C=C/P=N/C.C=CC | 87.5 ± 0.6 |

Reactions of FC/C(Cl)=C/Cl

| product | barrier (kcal/mol) |
|---|---|
| C=C(Cl)C(F)Cl | 66.3 ± 0.4 |
| F/C=C(\Cl)CCl | 70.4 ± 0.5 |
| F[C@@]1(Cl)C[C@@H]1Cl | 75.2 ± 2.1 |
| FC1[C@@H](Cl)[C@@H]1Cl | 82.7 ± 0.4 |
| Cl.FC=C=CCl | 84.8 ± 0.4 |
| FCC=C(Cl)Cl | 103.4 ± 0.4 |

Reactions of CC1=C2[C@@H]1[C@H]2OF

| product | barrier (kcal/mol) |
|---|---|
| CC1=C(F)[C@@H]2O[C@H]12 | 19.3 ± 2.1 |
| CC1=CC1(F)C=O | 44.0 ± 0.5 |

Reactions of C=COC(=O)CS(C)=O

| product | barrier (kcal/mol) |
|---|---|
| C=CO/C([O-])=C/[S+](C)O | 42.8 ± 0.6 |
| C=CO/C([O-])=C\[S+](C)O | 46.3 ± 0.6 |
| C=COC(=O)C[S+]([CH2-])O | 51.8 ± 0.6 |
| CC=O.CS(=O)C=C=O | 59.4 ± 0.6 |
| C#C.CS(=O)CC(=O)O | 60.7 ± 0.6 |
| C[S+]1C=C([O-])OCCO1 | 68.1 ± 0.7 |
| [CH2-][S+]1CC(=O)OCCO1 | 76.6 ± 0.7 |

Reactions of N/C=N\CPN.OCNF

| product | barrier (kcal/mol) |
|---|---|
| NPCNC(N)OCNF | 24.7 ± 0.7 |

Reactions of CS[Si@@](C)(CCl)[C@H](O)CS

| product | barrier (kcal/mol) |
|---|---|
| CC[Si@@](Cl)(SC)[C@H](O)CS | 63.5 ± 0.7 |
| CS[SiH](C)CCl.O=CCS | 64.9 ± 0.7 |
| CS[Si](C)(CCl)SCCO | 65.3 ± 0.7 |
| CS[Si](C)(/C=C/S)CCl.O | 68.8 ± 0.7 |
| CS[Si](C)(/C=C\S)CCl.O | 69.2 ± 0.7 |
| C=C(O)[Si](C)(CCl)SC.S | 73.0 ± 0.7 |
| C=S.C[Si@H](CCl)[C@H](O)CS | 75.9 ± 0.7 |
| CS.CS[Si](C)(C=O)CCl | 92.7 ± 0.7 |
| C=S.CS[Si](C)(CO)CCl | 111.4 ± 0.7 |